Calculated start, saddle point and product (gas phase, no zero-point energy; machine-learned potential, ±0.8 kcal/mol)

C/C=C1\N=CC(C)N([SiH3])N1C → C/C=C1\[N-]C=C(C)N([SiH3])[NH+]1C (hydrogen shift)

26
reactant, positions in Å
C -3.23 1.48 -0.12
C -2.18 0.61 -0.73
C -1.16 0.05 -0.06
N -1.01 0.31 1.32
C 0.01 -0.19 1.91
C 1.14 -0.92 1.23
C 2.47 -0.58 1.87
N 1.09 -0.61 -0.19
Si 1.83 0.86 -0.80
N -0.26 -0.88 -0.60
C -0.39 -1.25 -1.99
H -4.22 1.05 -0.26
H -3.24 2.46 -0.59
H -3.05 1.60 0.95
H -2.27 0.40 -1.79
H 0.08 -0.04 2.99
H 0.96 -2.00 1.34
H 2.46 -0.88 2.91
H 3.29 -1.09 1.37
H 2.67 0.50 1.84
H 3.29 0.73 -0.66
H 1.40 2.11 -0.13
H 1.47 0.94 -2.23
H 0.39 -1.98 -2.21
H -1.37 -1.71 -2.14
H -0.29 -0.41 -2.68

26
transition state, 52.8 kcal/mol above the reactant
C -2.63 -1.99 -1.19
C -2.04 -1.12 -0.13
C -1.01 -0.28 -0.37
N -0.39 -0.11 -1.60
C 0.62 0.72 -1.63
C 1.25 1.28 -0.47
C 2.57 1.97 -0.53
N 0.94 0.51 0.74
Si 1.62 -1.10 0.96
N -0.51 0.64 0.64
C -1.17 0.70 1.94
H -2.17 -1.77 -2.15
H -2.48 -3.05 -0.96
H -3.70 -1.83 -1.27
H -2.45 -1.17 0.87
H 0.94 1.06 -2.61
H -0.14 1.69 -0.02
H 2.69 2.69 0.28
H 3.41 1.27 -0.48
H 2.66 2.52 -1.47
H 0.94 -1.69 2.13
H 1.49 -2.00 -0.20
H 3.04 -0.86 1.24
H -0.67 1.47 2.52
H -2.22 0.96 1.78
H -1.11 -0.26 2.45

26
product, 32.5 kcal/mol relative to the reactant
C -2.54 -2.05 -1.14
C -2.01 -1.08 -0.13
C -1.07 -0.18 -0.46
N -0.51 0.09 -1.65
C 0.63 0.83 -1.66
C 1.41 1.10 -0.58
C 2.65 1.93 -0.53
N 0.91 0.59 0.69
Si 1.51 -1.07 0.86
N -0.54 0.73 0.64
C -1.12 0.64 1.99
H -2.06 -1.87 -2.10
H -2.33 -3.08 -0.84
H -3.62 -1.96 -1.26
H -2.42 -1.11 0.87
H 0.93 1.22 -2.63
H -0.66 1.68 0.28
H 2.52 2.83 0.09
H 3.50 1.38 -0.12
H 2.92 2.24 -1.54
H 0.88 -1.68 2.05
H 1.28 -1.91 -0.33
H 2.95 -0.88 1.10
H -0.59 1.35 2.61
H -2.18 0.89 1.92
H -1.00 -0.36 2.37

Bond lengths, start to saddle to product (Å; atoms in order): C6-H17 1.10, 1.51, 2.31; N10-H17 2.55, 1.30, 1.02